Isomers by computed energy, kJ/mol (gas phase, no zero-point energy; best shapes found; ±2 kJ/mol)

| isomer | energy |
|---|---|
| N=CC(NS)OCO | 0 |
| N[C@@H](S)[C@H]1NOCO1 | 54 |
| [NH3+][C@@H]([S-])[C@H]1NOCO1 | 128 |

---

| isomer | energy |
|---|---|
| O=C1CCC(Br)=CS1 | 0 |
| C[C@@]12OC=C(Br)[C@@H]1S2 | 95 |
| BrC1=CC2(CS2)OC1 | 114 |
| C=C1OCC(Br)=CS1 | 122 |
| C#CS/C=C(/Br)CO | 248 |

---

| isomer | energy |
|---|---|
| CC(=O)NC1CN1 | 0 |
| CC1=NCCNO1 | 110 |
| CC1(N)C=CNO1 | 131 |
| CC1N=CCNO1 | 146 |
| C[C@@]12N[C@@H]1CNO2 | 196 |
| CC1=NC1CNO | 261 |
| C=C1NC1CNO | 297 |

---

| isomer | energy |
|---|---|
| CC(=N)C(C)(C)O | 0 |
| C=C(N)C(C)(C)O | 25 |
| CN/C(C)=C(\C)O | 74 |